Computed reactions, easiest found (gas phase, electronic energies; reactants and products apart; closed-shell steps only)

Reactions of CO/C(N)=N\P(C)Cl

| product | barrier (kcal/mol) | reaction energy (kcal/mol) |
|---|---|---|
| COC(=N)NP(C)Cl | 42.5 ± 0.6 | -3.4 ± 0.6 |
| CO.CP(Cl)N=C=N | 55.0 ± 0.6 | 21.7 ± 0.6 |

Reactions of C=C[C@]1(Br)CCO[C@@H](C)C1

| product | barrier (kcal/mol) | reaction energy (kcal/mol) |
|---|---|---|
| C[C@H]1[C@]2(Br)CCO[C@@]1(C)C2 | 67.4 ± 2.1 | 4.2 ± 0.7 |
| C=CCC(Br)(C=C)CCO | 74.8 ± 0.7 | 19.8 ± 0.7 |
| C=CC(Br)(C=C)CC(C)O | 77.4 ± 0.7 | 18.5 ± 0.7 |
| C=CC(Br)(/C=C/C)CCO | 79.1 ± 0.7 | 17.1 ± 0.7 |

Reactions of CC1=CC=NN=C(F)C1

| product | barrier (kcal/mol) | reaction energy (kcal/mol) |
|---|---|---|
| C[C@]12C=CN=N[C@@]1(F)C2 | 19.6 ± 0.6 | 19.2 ± 0.6 |
| CC1=CC(F)=NNC=C1 | 40.6 ± 0.6 | 2.8 ± 0.6 |
| CC1=CCN=NC(F)=C1 | 49.1 ± 0.6 | 9.9 ± 0.6 |
| C[C@]12C[C@]3(F)N=N[C@H]1[C@H]23 | 62.5 ± 0.6 | 23.3 ± 0.7 |

Reactions of BOCC(=O)C(=O)Cl

| product | barrier (kcal/mol) | reaction energy (kcal/mol) |
|---|---|---|
| O=C1COBOC1Cl | 24.2 ± 0.6 | -43.1 ± 0.6 |
| O=CC(=O)COBCl | 26.1 ± 0.6 | -29.4 ± 0.6 |
| BOCC(=O)Cl.[C-]#[O+] | 29.7 ± 0.6 | -2.9 ± 0.6 |
| O=C(Cl)C1COBO1 | 33.6 ± 0.6 | -50.3 ± 0.6 |
| B=O.C=C(O)C(=O)Cl | 54.9 ± 0.6 | -9.1 ± 0.6 |

Reactions of CC[C@H]1N[C@@H](C)O[C@@]1(C)O

| product | barrier (kcal/mol) | reaction energy (kcal/mol) |
|---|---|---|
| CC[C@@H](N[C@@H](C)O)C(C)=O | 45.6 ± 0.7 | 5.2 ± 0.7 |
| C=CO[C@@](C)(O)[C@H](N)CC | 76.1 ± 0.7 | 20.6 ± 0.7 |
| CC/C(NC(C)O)=C(\C)O | 85.1 ± 0.7 | 14.5 ± 0.7 |
| C.CC[C@H]1N[C@@H](C)OC1=O | 88.4 ± 0.7 | 0.4 ± 0.7 |

Reactions of CO/C(CN)=N/C(F)S

| product | barrier (kcal/mol) | reaction energy (kcal/mol) |
|---|---|---|
| CO/C(CN)=[NH+]/C(F)[S-] | 30.6 ± 0.6 | 20.3 ± 0.6 |
| CO/C(CN)=N/C=S.F | 37.5 ± 0.6 | 4.0 ± 0.6 |
| COC(=C\N)/N=C/S.F | 45.5 ± 0.6 | 13.5 ± 0.6 |
| COC(=C\N)/N=C\F.S | 49.0 ± 0.7 | 21.9 ± 0.6 |
| CO[C@]1(N[C@H](F)S)CN1 | 73.2 ± 0.6 | 21.3 ± 0.6 |

Reactions of CCC1=NCC(SC)C1=S

| product | barrier (kcal/mol) | reaction energy (kcal/mol) |
|---|---|---|
| C=S.CCC1=NCC=C1S | 37.4 ± 0.7 | 28.3 ± 0.7 |
| CCC1=NCC(SC)=C1S | 63.3 ± 0.7 | -2.2 ± 0.7 |
| CCC1=C([S-])C(SC)C=[NH+]1 | 65.6 ± 0.7 | 18.4 ± 0.7 |
| CCC1=C(S)C(SC)C=N1 | 74.0 ± 0.7 | 5.0 ± 0.7 |
| CC[C@]12N=C[C@@H](SC)[C@H]1S2 | 81.0 ± 0.9 | 7.0 ± 0.7 |

Reactions of CC(=N)C#N.[CH2-][S+](C)C

| product | barrier (kcal/mol) | reaction energy (kcal/mol) |
|---|---|---|
| C=[NH+][C-](C)C#N.CSC | 25.9 ± 0.7 | -25.6 ± 0.6 |

Reactions of CN[C@H](O)[C@](C)(C=O)ON

| product | barrier (kcal/mol) | reaction energy (kcal/mol) |
|---|---|---|
| CC(C=O)(C=O)ON.CN | 41.0 ± 0.7 | 21.2 ± 0.7 |
| CNC(O)C(C)=O.NC=O | 47.9 ± 0.8 | -44.5 ± 0.7 |
| CN[C@@H]1O[C@@H](O)[C@]1(C)ON | 51.4 ± 0.7 | 11.0 ± 0.7 |
| C/N=C/C(C)(C=O)ON.O | 62.7 ± 0.7 | 14.8 ± 0.7 |

Reactions of C=C1PC=C1Br.O[C@H]1NC[C@H]1P

| product | barrier (kcal/mol) | reaction energy (kcal/mol) |
|---|---|---|
| C=C1P[C@H](O[C@H]2NC[C@H]2P)[C@H]1Br | 54.9 ± 0.8 | -13.9 ± 0.8 |

Reactions of CCC(CO)N[SiH3]

| product | barrier (kcal/mol) | reaction energy (kcal/mol) |
|---|---|---|
| CCC(N)CO[SiH3] | 33.9 ± 0.5 | -9.9 ± 0.5 |
| CCC(C)N[SiH2]O | 74.0 ± 0.6 | -46.2 ± 0.5 |
| C=C(CC)N[SiH3].O | 76.9 ± 0.5 | 5.0 ± 0.5 |
| C/C=C/CO.N[SiH3] | 78.3 ± 0.5 | 16.6 ± 0.5 |
| CCC(=N)CO.[SiH4] | 80.2 ± 0.5 | 32.3 ± 0.5 |
| C/C=C\CO.N[SiH3] | 82.5 ± 0.5 | 18.2 ± 0.5 |
| C=O.CCCN[SiH3] | 95.1 ± 0.5 | 21.4 ± 0.5 |
| CC(CCO)N[SiH3] | 109.0 ± 0.5 | 1.2 ± 0.5 |

Reactions of C#COC(=C)C(=C)PC

| product | barrier (kcal/mol) | reaction energy (kcal/mol) |
|---|---|---|
| C=C=C(CC=C=O)PC | 29.1 ± 0.6 | -26.1 ± 0.6 |
| C#CC(=C)PC.C=C=O | 42.7 ± 0.6 | -2.5 ± 0.6 |
| C=C(PC)C1=[O+][C-]=CC1 | 45.2 ± 0.6 | 14.6 ± 0.7 |
| C#C/[O+]=C(\C)C(=C)[P-]C | 53.3 ± 2.1 | 34.9 ± 2.1 |